Isomers by computed energy, kJ/mol (gas phase, electronic energies; best shapes found; ±2 kJ/mol)

CO/C=C/C(=O)C(C)N < CO[C@H]1C[C@@]1(O)CC=N < CO/C=C/[C@]1(O)C[C@@H]1N
0, 106, 111

---

CO/C=C/C(=O)OCN < CO/C=C/C1(O)NCO1 < COC=C=C(O)OCN
0, 135, 199

---

CC(C)NC=S < CC(C)/N=C/S < CC1CN1CS
0, 47, 134

---

C=C1CSC(O)C1 < CC1(CC=O)CS1 < C=C(CS)CC=O < S/C=C1\CCOC1 < OC1CC(=CS)C1
0, 20, 44, 50, 95

---

CP(O)C=C=N < CP(O)C#CN < CP=C=C(N)O
0, 47, 98

---

CCC1=CSCOC1 < C=C(CC)COC=S < CCC1(C=S)COC1 < C=CC1(CS)COC1
0, 22, 90, 99